Calculated relative energies of isomers, kcal/mol (electronic energies, gas phase; best shapes found; machine-learned potential, ±0.7 kcal/mol)

C=C(C)C1(F)OCN=C1C < C=C(C)/C(F)=C(/C)NC=O < CC(C)=C(F)/C(C)=N/C=O < C=C(C)C(F)/C(C)=N/C=O < CC(=N)/C(F)=C(/C)CC=O < C=C(C)C1(F)OCNC1=C < C=C1COCNC(C)=C1F < C=C(C)[C@]1(F)C(=C)N[C@H]1O < CC1=C(F)C(C)(CC=O)N1
0, 3, 6, 8, 9, 12, 18, 26, 28

---

CB1NCNC(C#N)O1 < C=NC1OB(C)NC1=N ≈ CB1NC2=NCNC2O1 < C=NC(C#N)OB(C)N < CB(N)OC1N=CC1=N < CB(N)OC1[C]NC=N1
0, 2, 2, 13, 29, 41

---

C=C1CC(F)=C1F < C=C1CC1=C(F)F < FC1=C[C@H]2C[C@@]12F < CC1=CC(F)=C1F
0, 17, 22, 35

---

CO[SiH](C)CC/C=C\Cl < CO[C@H]1CC[Si@@H](C)[C@H]1Cl < CO/C(=C/Cl)CC[SiH2]C < CO[C@]1(CCl)C[C@H]1[SiH2]C
0, 16, 35, 44